Lowest calculated barriers found (gas phase, electronic energies; reactants and products apart; closed-shell steps only; from a machine-learned potential)

product, barrier, reaction energy (kcal/mol)

CN(S)C1CO1.OC1CON1
CN(S)C(O)CNOCC=O	45.5 ± 0.8	-45.0 ± 0.8

---

C[C@H](N)[C@@](C)(O)[C@@H](O)ON
C[C@H](N)[C@@](C)(O)C=O.NO	53.0 ± 0.7	15.7 ± 0.7
C.C[C@@](O)(C=N)[C@@H](O)ON	87.6 ± 2.1	18.6 ± 0.7  (loss of methane)
C.C[C@H](N)C(=O)[C@@H](O)ON	95.1 ± 0.7	14.0 ± 0.7  (loss of methane)
CC(=O)C(O)ON.CCN	95.6 ± 0.7	16.0 ± 0.7
CC(=O)C(C)N.NOCO	96.0 ± 0.7	16.5 ± 0.7

---

C[C@H]1C[C@]1(C)SC#N
C/C=C(\C)CN=C=S	47.7 ± 0.6	-9.6 ± 0.6
CC1=C(C)C1.N=C=S	58.3 ± 0.6	38.5 ± 0.6
CC1=CC1C.N=C=S	58.8 ± 0.6	41.4 ± 0.6
CC(=S)C(C)CC#N	66.6 ± 2.1	-14.5 ± 0.6

---

C=C1[SiH2]CC(C)(C)S1
C=C(C)C[SiH2]C(C)=S	54.7 ± 0.6	17.2 ± 0.6
C=C(C)C[SiH2]C(=C)S	59.8 ± 0.6	17.7 ± 0.6
C=C1[SiH2]CC(C)CS1	78.3 ± 0.6	1.1 ± 0.6
CC(=S)[SiH2]C=C(C)C	79.3 ± 0.6	16.1 ± 0.6
C[C@]12C[SiH2][C@](C)(C1)S2	97.7 ± 0.6	3.4 ± 0.6

---

CC(C)(CON)C(N)Cl
CC(C)(C=N)CON.Cl	24.8 ± 0.6	18.9 ± 0.6  (loss of hydrogen chloride)
C[C@H](N)[C@@](C)(Cl)CON	59.3 ± 0.6	3.9 ± 0.6
CC(C)CON.N=CCl	106.6 ± 0.6	23.4 ± 0.6

---

CCN1C(=S)SNCC1N=O
[O-][NH+]1CCN2C(=S)SNCC21	47.5 ± 2.2	2.0 ± 0.8
CCN1C(=S)S[NH+]=CC1N[O-]	48.1 ± 0.8	29.5 ± 0.8  ([1,3] hydrogen shift)
CCN(C#[S+])C(CN[S-])N=O	58.2 ± 2.1	56.0 ± 2.1  (ring opening)
CC/N=C1/SNC/C=N/OS1	62.1 ± 0.8	34.2 ± 0.8  ([3,3] sigmatropic shift)
C=C.O=NC1CNSC(S)=N1	67.9 ± 0.8	33.9 ± 0.8  (loss of ethylene)
CCN1C(=S)SNC/C1=N\O	69.2 ± 0.8	-19.6 ± 0.8  ([1,3] hydrogen shift)
CCN(C(=S)S)C(C=N)N=O	71.6 ± 0.8	10.4 ± 0.8
C=C.O=NC1CNSC(=S)N1	86.5 ± 0.8	24.7 ± 0.8  (loss of ethylene)

---

C=C1N2N1P2O.CNC(C)N=S
CC(N=S)N(C)C1(C)N2N1P2O	43.2 ± 2.2	-30.6 ± 2.2  (addition)

---

C[C@H](O)[C@](C)(F)O[C@@](C)(O)F
CC(=O)O[C@@](C)(F)[C@H](C)O.F	30.6 ± 0.8	1.8 ± 0.8  (loss of hydrogen fluoride)
C=C(O)O[C@@](C)(F)[C@H](C)O.F	39.0 ± 0.8	24.6 ± 0.8  (loss of hydrogen fluoride)
CC(=O)F.C[C@H](O)[C@@](C)(O)F	45.8 ± 0.8	0.7 ± 0.8
C=C(F)C(C)O.CC(O)(O)F	66.6 ± 0.8	24.2 ± 0.8
C=C[C@](C)(F)O[C@@](C)(O)F.O	73.7 ± 0.8	18.9 ± 0.8  (loss of water)